Isomers by computed energy, kcal/mol (electronic energies, gas phase; best shapes found; ±0.7 kcal/mol)

isomer,energy
CO/N=C1\C=COC1Br,0
CON1/C(=C/C=O)C1Br,39
CON1C(Br)=C1/C=C\O,59
CON1C=C1/C=C\OBr,95

isomer,energy
C#CC(=O)CCC(=O)S(C)(=O)=O,0
C=C1C(=O)C1CC(=O)S(C)(=O)=O,18
CS(=O)(=O)C12CCC(=C=CO1)O2,42
C#CC(=O)CCC(=O)S(=C)(=O)O,44

isomer,energy
C=C(C)/C(C)=C(/F)C(C)C,0
C=C(C(C)=C(C)C)C(C)F,2
C=CC(C)(F)C(C)=C(C)C,6
CC(C)=C(C)[C@@]1(F)C[C@@H]1C,10

isomer,energy
CC1=NCC1=N,0
C=C=NC(=C)N,5
C=C1NCC1=N,6
C=C1N=CC1N,12
C=NC(=C)[C]N,33
C=C1N2CC12N,34